Addition, calculated barrier (gas phase, electronic energies; relative to separate molecules; closed-shell steps only)

(barrier; kJ/mol)
BC.C=C/C=C\C(=O)O>>CBCC/C=C\C(=O)O  -2 ± 3
C=C(C)C(=O)O.N>>CC(CN)=C(O)O  108 ± 2
C=C(C)c1ccncc1.NO>>CC(C)(NO)c1ccncc1  228 ± 3
C=C(C)C#CC.c1c[nH]cn1>>CC=C=C(C)Cc1ncc[nH]1  224 ± 3
C/C=C\C#N.Oc1ccccc1>>CC(C=C=N)c1cccc(O)c1  292 ± 4
C/C=C\c1ccc(OC)cc1.F>>CC/C=C1/C=CC(OC)=CC1F  218 ± 4
C=C/C=C/C.CCO>>C=CCC(C)OCC  234 ± 1
C=C/C=C/OC.C=CC=C>>C=C/C=C/OCC/C=C\C  226 ± 9
C=C/C=C/NC(C)=O.Cl>>CC(=O)NC/C=C\CCl  152 ± 3
C=CC.CN>>CCCNC  229 ± 1